[R]CC(=O)O with phosphaethene (addition): calculated barriers for 8 substituents R (gas phase, no zero-point energy; relative to separate molecules; lowest routes found; ±0.02 eV)

R = carboxy: C=P.O=C(O)CC(=O)O → O=C(O)/C=C(/O)OCP

R,barrier relative to R = H / eV,reaction energy / eV
ethynyl,-0.27,0.29
cyano,-0.26,0.26
carboxy,-0.22,0.35
mercapto,-0.18,0.56
4-pyridyl,-0.14,0.45
hydroxy,-0.10,0.64
methyl,-0.07,0.68
H,0.00,0.57
(R = H: 1.90 eV)